Partners for C=C(C)c1ccco1: lowest computed barriers found (electronic energies, gas phase; relative to separate molecules)

| partner | products | barrier (kcal/mol) | reaction energy (kcal/mol) |
|---|---|---|---|
| dimethylborane | CB(C)CC(C)c1ccco1 | 3.6 ± 0.8 | -29.7 ± 0.8 |
| pyridine | C[C@@]1(c2ccco2)C[C@H]2C=C[C@@H]1N=C2 | 32.9 ± 1.0 | +0.2 ± 1.0 |
| formic acid | C=C(C)C1=CCC(OC=O)O1 | 36.8 ± 0.4 | -2.0 ± 0.5 |
| dimethylamine | CN(C)C(C)(C)c1ccco1 | 50.7 ± 0.8 | -15.2 ± 0.8 |